Computed reactions and barriers (gas phase, electronic energies; products apart; from a machine-learned potential)

reactant: CC(C)(C)[CH:3](C=[CH2:4])[O:2]/C=[CH:1]/CC#N
product: CC(C)(C)/[CH:3]=C/[CH2:4][CH:1](C=[O:2])CC#N
bonds: broken O2-C3; formed C1-C4
barrier: 34 ± 1 kcal/mol
reaction energy: -16 ± 1 kcal/mol

* * *

reactant: N#CC/[CH:1]=C/[O:2][CH:3](C=[CH2:4])C(N)=O
product: N#CC[CH:1](C=[O:2])[CH2:4]/C=[CH:3]\C(N)=O
bonds: broken O2-C3; formed C1-C4
barrier: 34 ± 1 kcal/mol
reaction energy: -20 ± 1 kcal/mol

reactant: C=CC(O/[CH:2]=[CH:1]/CC#N)C(=O)[NH2:3]
product: C=C[C@@H]1O[C@H:2]([CH2:1]CC#N)[NH:3]C1=O
bonds: broken N3-H4; formed C1-H4, C2-N3
barrier: 61 ± 1 kcal/mol
reaction energy: -14 ± 1 kcal/mol

* * *

reactant: C=CC(O/[CH:2]=[CH:1]/C1CCC1)[N+](=[O:3])[O-:4]
product: C=C[C@H]1O[C@@H:2]2[C@@H:1](C3CCC3)[O:4]N1[O:3]2
bonds: formed C1-O4, C2-O3
barrier: 36 ± 1 kcal/mol
reaction energy: -6 ± 1 kcal/mol

* * *

reactant: CS[CH:3](C=[CH2:4])[O:2]/C=[CH:1]/C(F)F
product: CS/[CH:3]=C/[CH2:4][CH:1](C=[O:2])C(F)F
bonds: broken O2-C3; formed C1-C4
barrier: 27 ± 1 kcal/mol
reaction energy: -17 ± 1 kcal/mol

reactant: FC(F)/C=C/O[CH:1](C=[CH2:2])[S:3][CH3:4]
product: FC(F)/C=C/O/[CH:1]=C\[CH3:2].[S:3]=[CH2:4]
bonds: broken C1-S3, C4-H5; formed C2-H5
barrier: 42 ± 1 kcal/mol
reaction energy: 23 ± 1 kcal/mol

reactant: CS[CH:3](C=[CH2:4])[O:2]/[CH:1]=C/C(F)F
product: CS/[CH:3]=C/[CH3:4].FC(F)C=[C:1]=[O:2]
bonds: broken C1-H5, O2-C3; formed C4-H5
barrier: 43 ± 1 kcal/mol
reaction energy: 4 ± 1 kcal/mol

reactant: C=[CH:4][CH:3](SC)[O:2]/C=[CH:1]/C(F)F
product: C=[C:4]=[CH:3]SC.FC(F)[CH2:1]C=[O:2]
bonds: broken O2-C3, C4-H5; formed C1-H5
barrier: 51 ± 1 kcal/mol
reaction energy: 17 ± 1 kcal/mol

reactant: CS[CH:3]([O:2]/C=[CH:1]/C(F)F)[CH:4]=[CH2:5]
product: CS[C@@H:3]1[C@@H:4]([C@@H:1](C=[O:2])C(F)F)[CH2:5]1
bonds: broken O2-C3; formed C1-C4, C3-C5
barrier: 59 ± 1 kcal/mol
reaction energy: -10 ± 1 kcal/mol

reactant: C=CC(O/[CH:2]=[CH:1]/C(F)F)S[CH3:3]
product: C=C[C@H]1O[C@H:2]([CH2:1]C(F)F)[CH2:3]S1
bonds: broken C3-H4; formed C1-H4, C2-C3
barrier: 90 ± 1 kcal/mol
reaction energy: -21 ± 1 kcal/mol

* * *

reactant: FC(F)(F)/[CH:1]=C\[O:2][CH:3]([SiH3])C=[CH2:4]
product: FC(F)(F)[CH:1](C=[O:2])[CH2:4]/C=[CH:3]/[SiH3]
bonds: broken O2-C3; formed C1-C4
barrier: 28 ± 1 kcal/mol
reaction energy: -22 ± 1 kcal/mol

reactant: FC(F)(F)/[CH:1]=C\[O:2][CH:3]([SiH3])C=[CH2:4]
product: FC(F)(F)[CH:1](C=[O:2])[CH2:4]/C=[CH:3]\[SiH3]
bonds: broken O2-C3; formed C1-C4
barrier: 33 ± 1 kcal/mol
reaction energy: -21 ± 1 kcal/mol

reactant: C=C[CH:3]([O:2]/C=[CH:1]\C(F)(F)F)[SiH3:4]
product: C=C[CH:3]=[SiH2:4].FC(F)(F)[CH2:1]C=[O:2]
bonds: broken O2-C3, Si4-H5; formed C1-H5
barrier: 51 ± 2 kcal/mol
reaction energy: 16 ± 1 kcal/mol

reactant: C=[CH:4][CH:3]([SiH3])[O:2]/C=[CH:1]\C(F)(F)F
product: C=[C:4]=[CH:3][SiH3].FC(F)(F)[CH2:1]C=[O:2]
bonds: broken O2-C3, C4-H5; formed C1-H5
barrier: 52 ± 1 kcal/mol
reaction energy: 9 ± 1 kcal/mol

* * *

reactant: N/[CH:1]=C\[O:2][CH:3](C=[CH2:4])OC(F)(F)F
product: N[CH:1](C=[O:2])[CH2:4]/C=[CH:3]/OC(F)(F)F
bonds: broken O2-C3; formed C1-C4
barrier: 33 ± 1 kcal/mol
reaction energy: -11 ± 1 kcal/mol

reactant: N/[CH:1]=C\[O:2][CH:3](C=[CH2:4])OC(F)(F)F
product: N[CH:1](C=[O:2])[CH2:4]/C=[CH:3]\OC(F)(F)F
bonds: broken O2-C3; formed C1-C4
barrier: 33 ± 1 kcal/mol
reaction energy: -12 ± 1 kcal/mol

* * *

reactant: O[CH:3](C=[CH2:4])[O:2]/C=[CH:1]/F
product: O/[CH:3]=C/[CH2:4][CH:1](F)C=[O:2]
bonds: broken O2-C3; formed C1-C4
barrier: 33 ± 1 kcal/mol
reaction energy: -19 ± 1 kcal/mol

reactant: C=C[CH:3]([O:2]/C=[CH:1]/F)[OH:4]
product: C=C[CH:3]=[O:4].F[CH2:1]C=[O:2]
bonds: broken O2-C3, O4-H5; formed C1-H5
barrier: 33 ± 1 kcal/mol
reaction energy: -1 ± 1 kcal/mol

reactant: C=C[CH:2]([O:1]/C=C/F)[OH:3]
product: C=C[CH:2]=[O:3].F/C=C/[OH:1]
bonds: broken O1-C2, O3-H4; formed O1-H4
barrier: 45 ± 1 kcal/mol
reaction energy: 10 ± 1 kcal/mol

* * *

reactant: FC(F)/[CH:1]=C/[O:2][CH:3](S)C=[CH2:4]
product: FC(F)[CH:1](C=[O:2])[CH2:4]/C=[CH:3]/S
bonds: broken O2-C3; formed C1-C4
barrier: 31 ± 1 kcal/mol
reaction energy: -19 ± 1 kcal/mol

reactant: C=C[CH:3]([O:2]/C=[CH:1]/C(F)F)[SH:4]
product: C=C[CH:3]=[S:4].FC(F)[CH2:1]C=[O:2]
bonds: broken O2-C3, S4-H5; formed C1-H5
barrier: 36 ± 1 kcal/mol
reaction energy: 1 ± 1 kcal/mol

reactant: C=C[CH:2]([O:1]/C=C/C(F)F)[SH:3]
product: C=C[CH:2]=[S:3].FC(F)/C=C/[OH:1]
bonds: broken O1-C2, S3-H4; formed O1-H4
barrier: 46 ± 1 kcal/mol
reaction energy: 8 ± 1 kcal/mol

reactant: C=[CH:4][CH:3](S)[O:2]/C=[CH:1]/C(F)F
product: C=[C:4]=[CH:3]S.FC(F)[CH2:1]C=[O:2]
bonds: broken O2-C3, C4-H5; formed C1-H5
barrier: 53 ± 1 kcal/mol
reaction energy: 18 ± 1 kcal/mol